Calculated reactions, lowest barriers found (electronic energies, gas phase; relative to separate molecules; products apart, ions in contact; closed-shell steps only; ±0.7 kcal/mol)

NC1(N)C=C1.O=CC=C=CCl
→ NC1(N)[C@@H]2/C(=C/Cl)C=CO[C@@H]21: barrier 20.2 kcal/mol, energy change -71.1 kcal/mol
→ NC1(NC(O)C=C=CCl)C=C1: barrier 32.5 kcal/mol, energy change -11.8 kcal/mol
C=C[C@@]1(NC)C[C@]1(C)Br
→ C=C/C(=[NH+]\C)C(=C)C.[Br-]: barrier 21.4 kcal/mol, energy change -8.6 kcal/mol
O[C@@H]1O[C@@]12N=C[C@@H]2Cl
→ O=C[C@@]1(O)N=C[C@@H]1Cl: barrier 33.7 kcal/mol, energy change -18.8 kcal/mol
→ OC1O/C1=N/C=C\Cl: barrier 39.9 kcal/mol, energy change -4.0 kcal/mol
→ O=C1[C@@H](Cl)C=N[C@@H]1O: barrier 43.2 kcal/mol, energy change -38.7 kcal/mol
→ O=C[C@]1(O)N=C[C@@H]1Cl: barrier 61.8 kcal/mol, energy change -21.1 kcal/mol
CN/C(C)=C/Cl.CNBr
→ CNC(C)(CCl)N(C)Br: barrier 40.4 kcal/mol, energy change -14.0 kcal/mol
CCCSSC.CCSC(=N)Cl
→ CCS[C@@](N)(Cl)[C@H](CC)SSC: barrier 93.9 kcal/mol, energy change -13.1 kcal/mol
OCC(O)(CO)CC(O)F
→ F.O=CCC(O)(CO)CO: barrier 45.2 kcal/mol, energy change 13.1 kcal/mol
→ O.OCC(=CC(O)F)CO: barrier 70.1 kcal/mol, energy change 22.3 kcal/mol
→ O.O/C=C(/CO)CC(O)F: barrier 73.1 kcal/mol, energy change 15.2 kcal/mol
→ O.OCC(O)(/C=C\F)CO: barrier 84.0 kcal/mol, energy change 28.7 kcal/mol
→ CC(O)(CO)CO.O=CF: barrier 89.8 kcal/mol, energy change 8.8 kcal/mol
→ CO.O=C(CO)CC(O)F: barrier 94.4 kcal/mol, energy change 17.2 kcal/mol
→ CC(O)F.O=C(CO)CO: barrier 94.6 kcal/mol, energy change 13.1 kcal/mol
→ C=O.OC[C@@H](O)C[C@H](O)F: barrier 106.6 kcal/mol, energy change 23.6 kcal/mol